Calculated reaction energies (gas phase, electronic energies; reactants and products apart; closed-shell steps only)

reaction, reaction energy (kcal/mol)
O=C=C1OCNC1=O >> O=C=C1OCN=C1O  7.5 ± 0.6
O=C=C1OCNC1=O >> O=Cc1oc[nH+]c1[O-]  -4.6 ± 0.6
C=[N+](C)[O-].O=[N+]([O-])OCCF >> C[N+](=O)CON([O-])OCCF  26.6 ± 2.2
C=[N+](C)[O-].O=[N+]([O-])OCCF >> C=[N+](C)[O-].O=CCF.O=NO  -16.7 ± 0.8
C=[N+](C)[O-].O=[N+]([O-])OCCF >> CN(CO[N+](=O)[O-])OCCF  -14.6 ± 0.8
CC1=CON1Cl >> C/C(C=O)=N\Cl  -62.1 ± 0.4
CC1=CON1Cl >> CC1=NOC1Cl  -35.3 ± 0.4
CSC(C#N)Cc1ccc(C#N)cc1 >> C=S.N#Cc1ccc(CC=C=N)cc1  51.6 ± 1.0
N#CC(CF)CCN >> C=C(C#N)CCN.F  10.4 ± 0.6
N#CC(CF)CCN >> N=C1NCCC1CF  -6.8 ± 0.6
N#CC(CF)CCN >> C=CN.N=C=CCF  46.2 ± 0.6
N#CC(CF)CCN >> N[C@@H]1C[C@@H](CF)[C]N1  33.8 ± 0.6
N#CC(CF)CCN >> FCC1[C]NNCC1  58.1 ± 0.6
CCO/C(COC)=N\OC >> C=C.COCC(=O)NOC  9.2 ± 0.7
CCO/C(COC)=N\OC >> C=C(NOC)OCC.C=O  20.2 ± 0.7